Calculated barriers (gas phase, electronic energies; relative to separate molecules; closed-shell steps only; from a machine-learned potential)

# C[C@]1(N=S)CNC[C@@H](Cl)C1
1. C=NCC(Cl)C/C(C)=N\S; activation energy 31.5 ± 2.1 kcal/mol
2. C=NCC(Cl)C/C(C)=[NH+]/[S-]; activation energy 40.3 ± 2.1 kcal/mol
3. C=NCC(Cl)C/C(C)=N/S; activation energy 41.0 ± 2.1 kcal/mol
4. CC1(N=S)CC=CNC1.Cl; activation energy 62.6 ± 2.1 kcal/mol  (loss of hydrogen chloride)

---

# C/N=N/[C@H](C)[C@@H](C)Cl
1. C/C=N/NC.C=CCl; activation energy 55.6 ± 0.6 kcal/mol
2. C/C=C(C)/N=N/C.Cl; activation energy 56.4 ± 0.6 kcal/mol  (loss of hydrogen chloride)
3. C=CC(C)/N=N/C.Cl; activation energy 58.1 ± 0.6 kcal/mol  (loss of hydrogen chloride)
4. C=NN[C@H](C)[C@@H](C)Cl; activation energy 66.1 ± 0.6 kcal/mol  ([1,3] hydrogen shift)
5. CN/N=C(\C)C(C)Cl; activation energy 67.2 ± 0.6 kcal/mol  ([1,3] hydrogen shift)
6. CN/N=C(/C)C(C)Cl; activation energy 68.9 ± 0.6 kcal/mol  ([1,3] hydrogen shift)

---

# CCPN(C)CC
1. C=C.CCN(C)P; activation energy 60.7 ± 0.5 kcal/mol  (loss of ethylene)
2. CC.C[CH-][N+](C)=P; activation energy 72.3 ± 2.1 kcal/mol  (loss of ethane)
3. C/C=N/C.CCP; activation energy 73.2 ± 2.1 kcal/mol
4. C.C=PN(C)CC; activation energy 92.5 ± 2.1 kcal/mol  (loss of methane)

---

# C=CC(C)SP
1. C/C=C/C.P=S; activation energy 24.0 ± 0.4 kcal/mol
2. C/C=C/CSP; activation energy 53.2 ± 2.0 kcal/mol  ([1,3] shift of a group)

---

# N=C(CCl)CCO
1. C=C(N)CCl.C=O; activation energy 36.0 ± 0.5 kcal/mol  (loss of formaldehyde)
2. NC1(CCl)CCO1; activation energy 54.9 ± 0.5 kcal/mol
3. N/C(=C\CO)CCl; activation energy 59.3 ± 0.5 kcal/mol
4. C=C.N=C(O)CCl; activation energy 82.6 ± 0.5 kcal/mol  (loss of ethylene)
5. N/C(=C/Cl)CCO; activation energy 90.4 ± 0.5 kcal/mol  ([1,3] hydrogen shift)
6. CCl.N#CCCO; activation energy 103.2 ± 0.5 kcal/mol  (loss of chloromethane)

---

# C#CPNOC.OC(Cl)C1CC1
1. CONP/C=C/OC(Cl)C1CC1; activation energy 50.6 ± 0.8 kcal/mol  (addition)

---

# C[C@H]1CC[C@H](C(C)(C)C)N1
1. C.C=C(C)[C@H]1CC[C@H](C)N1; activation energy 93.4 ± 2.1 kcal/mol  (loss of methane)
2. C/C=N\C(CC)C(C)(C)C; activation energy 104.8 ± 0.7 kcal/mol
3. C=CNC(CC)C(C)(C)C; activation energy 105.5 ± 0.7 kcal/mol

---

# ClON1CCC=CS1
1. O=NCC/C=C\SCl; activation energy 9.0 ± 0.6 kcal/mol
2. O=[N+]1CCC=CS1.[Cl-]; activation energy 9.8 ± 0.6 kcal/mol  (dissociation)
3. O=NCCC(Cl)C=S; activation energy 19.5 ± 2.1 kcal/mol
4. C1=CSN=CC1.OCl; activation energy 36.0 ± 2.1 kcal/mol